Isomers by computed energy, kcal/mol (electronic energies, gas phase; best shapes found; from a machine-learned potential, ±0.6 kcal/mol)

isomer,energy
C[C@H](Cl)[C@@](C)(F)CO,0.0
C[C@@H](CO)[C@](C)(F)Cl,1.1
CC(C)(Cl)C(F)CO,1.9